Calculated barriers (gas phase, electronic energies)

reactant: C=C(F)CC([O:3][N:2]=[CH2:1])=[CH2:4]
product: C=C(F)CC(=[O:3])[CH3:4].[CH:1]#[N:2]
bonds: broken C1-H5, N2-O3; formed C4-H5
barrier: 106 ± 3 kJ/mol

reactant: C=C(O[N:2]=[CH2:1])[CH2:3]C(F)=[CH2:4]
product: C=C1O[N:2]([CH3:1])[CH2:4]C(F)=[CH:3]1
bonds: broken C3-H5; formed C1-H5, N2-C4
barrier: 235 ± 3 kJ/mol

reactant: C=C(F)[CH2:4]C(O[N:2]=[CH2:1])=[CH2:3]
product: C=C(F)/[CH:4]=C1/O[NH:2][CH2:1][CH2:3]1
bonds: broken C4-H5; formed C1-C3, N2-H5
barrier: 270 ± 9 kJ/mol

reactant: C=NOC(=C)[CH2:1][C:2](=C)[F:3]
product: C=NOC(=C)[CH:1]=[C:2]=C.[FH:3]
bonds: broken C1-H4, C2-F3; formed F3-H4
barrier: 316 ± 3 kJ/mol

reactant: C=C(F)C[C:3]([O:2]N=[CH2:1])=[CH2:4]
product: C=C(F)C[C:3]#[CH:4].N([CH3:1])=[O:2]
bonds: broken O2-C3, C4-H5; formed C1-H5
barrier: 319 ± 3 kJ/mol